[R]COC(C)=O with phosphine (addition): calculated barriers for 9 substituents R (electronic energies, gas phase; relative to separate molecules; closed-shell steps only; lowest routes found; ±3 kJ/mol)

R = silyl: CC(=O)OC[SiH3].P → CC(O)(P)OC[SiH3]

barrier, kJ/mol
COC(C)=O.P → COC(C)(O)P: 227
CC(=O)OCOC(F)(F)F.P → CC(O)(P)OCOC(F)(F)F: 239
CC(=O)OCC(N)=O.P → CC(O)(P)OCC(N)=O: 246
CC(=O)OCN(C)C.P → CN(C)COC(C)(O)P: 243
CC(=O)OCCO.P → CC(O)(P)OCCO: 230
CC(=O)OCB(O)O.P → CC(O)(P)OCB(O)O: 248
CC(=O)OCF.P → CC(O)(P)OCF: 223
CC(=O)OC[SiH3].P → CC(O)(P)OC[SiH3]: 229
COCCOC(C)=O.P → COCCOC(C)(O)P: 229